Calculated reactions (electronic energies, gas phase; machine-learned potential, ±3 kJ/mol)

From CS(=O)(=O)NC(=S)NCO

| product | barrier (kJ/mol) |
|---|---|
| C=O.CS(=O)(=O)NC(=N)S | 160 |
| CS(=O)(O)=NC(=S)NCO | 203 |
| CS(=N)(=O)O.OCN=C=S | 221 |
| C=NC(=S)NS(C)(=O)=O.O | 288 |
| C=S(=O)(O)NC(=S)NCO | 305 |